Isomers, calculated energies in kcal/mol (electronic energies, gas phase; best shapes found; machine-learned potential, ±0.6 kcal/mol)

| isomer | energy |
|---|---|
| C=C1OCC1(C)NCCl | 0 |
| C#CC(C)(CO)NCCl | 12 |
| CC12COC[C-]1[NH+]2CCl | 42 |

| isomer | energy |
|---|---|
| COC1(N)N=C1C | 0 |
| CO[C]/C(C)=N/N | 49 |
| COC1=C(C)N1N | 56 |

| isomer | energy |
|---|---|
| C=NCCCCN | 0 |
| CN1CCCCN1 | 6 |
| C=NN(C)CCC | 17 |
| C[NH+]1CCC[CH-]N1 | 76 |
| CN1CC[CH-]C[NH2+]1 | 79 |

| isomer | energy |
|---|---|
| NCC1C(N)=NN1S | 0 |
| N=C1NN(S)C1CN | 4 |
| NCC1C(N)=[NH+]N1[S-] | 24 |

| isomer | energy |
|---|---|
| C=C[C@@H]1C[C@]2(C#CC)C[C@H]12 | 0 |
| CC1=C=C2C=C[C@@H](C)[C@H]1C2 | 17 |
| CC#CC1(C/C=C\C)C=C1 | 22 |

| isomer | energy |
|---|---|
| F[C@@]1(Cl)S[C@H]2CS[C@@H]1O2 | 0 |
| F[C@@]1(Cl)S[C@@H]2CO[C@H]1S2 | 3 |
| F[C@@H]1S[C@H]2CO[C@]1(Cl)S2 | 3 |
| FC(=S)C(Cl)OCC=S | 29 |
| FC1(Cl)S[S+]2[CH-]COC21 | 37 |
| [O-]/C=C\SC(F)(Cl)C=[SH+] | 52 |